Calculated reactions, lowest barriers found (electronic energies, gas phase; reactants and products apart; closed-shell steps only; machine-learned potential)

Reactions of CCCC=C=O.N=C(Cl)C#CBr

| product | barrier (kcal/mol) | reaction energy (kcal/mol) | kind |
|---|---|---|---|
| CCCC1C(=O)NC(Cl)=C=C1Br | 21.0 ± 0.8 | -39.1 ± 0.8 | [4+2] cycloaddition |
| CC/C=C/C(=O)/C(=C/Br)C(=N)Cl | 29.8 ± 0.8 | -51.8 ± 0.8 | addition |


Reactions of CON1SNN[C@@H](SC)[C@@H]1C

| product | barrier (kcal/mol) | reaction energy (kcal/mol) | kind |
|---|---|---|---|
| CO[NH+]([S-])C(C)C(N=N)SC | 43.3 ± 0.8 | +18.6 ± 0.8 |  |
| CON([SH]=N)C(C)C(=N)SC | 53.9 ± 0.8 | +18.7 ± 0.8 |  |
| CON1C(C)C(SC)NS1=N | 54.3 ± 2.2 | +1.8 ± 0.8 | [1,2] shift of a group |
| C=CC(NNSNOC)SC | 77.4 ± 0.8 | +18.9 ± 0.8 |  |


Reactions of C[C@@H]1CC[C@H]1[C@@H](C)N

| product | barrier (kcal/mol) | reaction energy (kcal/mol) | kind |
|---|---|---|---|
| C=CCCCC(C)N | 68.2 ± 2.1 | -0.3 ± 0.6 |  |
| CCCC/C=C(/C)N | 68.9 ± 2.1 | -8.1 ± 0.6 |  |
| C=CC.C=CC(C)N | 70.0 ± 2.1 | +22.5 ± 0.6 | retro-[2+2] cycloaddition |
| C=C[C@@H]1CC[C@H]1C.N | 72.2 ± 0.6 | +16.7 ± 0.6 | loss of ammonia |


Reactions of CS[C@@H]1NOC[C@H]1C

| product | barrier (kcal/mol) | reaction energy (kcal/mol) | kind |
|---|---|---|---|
| CS[C@H](N)[C@H](C)C=O | 57.9 ± 2.1 | -33.4 ± 0.6 |  |
| C=C(C)C(NO)SC | 85.5 ± 0.6 | +9.8 ± 0.6 |  |


Reactions of FC1=CCOCP1S

| product | barrier (kcal/mol) | reaction energy (kcal/mol) | kind |
|---|---|---|---|
| C=C/C(F)=P/S.C=O | 42.7 ± 0.6 | +27.2 ± 0.6 | retro-[4+2] cycloaddition |
| C=CC(F)=P(=S)CO | 46.9 ± 0.6 | +15.9 ± 0.6 |  |
| FC12CCOCP1S2 | 52.1 ± 0.6 | -2.7 ± 0.6 |  |
| FC1=PCOC=C1.S | 57.8 ± 0.6 | +28.2 ± 0.6 | loss of hydrogen sulfide |
| F/C=C/COCP=S | 60.2 ± 0.6 | +16.0 ± 0.6 |  |
| FC1=PCOCC1S | 66.1 ± 2.1 | +15.5 ± 0.6 | [1,3] shift of a group |
| COC/C=C(/F)P=S | 68.8 ± 0.6 | +15.1 ± 0.6 |  |


Reactions of CC1=C(Cl)C(O)(Cl)CN=C1

| product | barrier (kcal/mol) | reaction energy (kcal/mol) | kind |
|---|---|---|---|
| CC1=C(Cl)C(=O)CN=C1.Cl | 28.4 ± 0.7 | +6.0 ± 0.7 | loss of hydrogen chloride |
| CC1=CN=C[C@@](O)(Cl)[C@H]1Cl | 44.5 ± 0.7 | +3.6 ± 0.7 | [1,5] hydrogen shift |
| CC1=C(Cl)C([O-])(Cl)C[NH+]=C1 | 55.7 ± 0.7 | +26.1 ± 0.7 | [1,4] hydrogen shift |
| Cc1cncc(Cl)c1Cl.O | 64.0 ± 0.7 | -12.7 ± 0.7 | loss of water |